Easiest reactions found, calculated (electronic energies, gas phase; products apart, ions in contact; closed-shell steps only; ±0.8 kcal/mol)

COC(=O)CC(=O)C(O)CN
* C=N.COC(=O)C/C(O)=C/O, ΔE 35.6 kcal/mol, barrier 43.1 kcal/mol
* CO.NCC1OC(=O)CC1=O, ΔE 11.4 kcal/mol, barrier 49.9 kcal/mol
* COC(=O)CC=O.N/C=C/O, ΔE 32.3 kcal/mol, barrier 58.0 kcal/mol
* COC(=O)/C=C(/O)C(O)CN, ΔE 7.2 kcal/mol, barrier 60.5 kcal/mol
* COC(=O)/C=C(\O)C(O)CN, ΔE 0.1 kcal/mol, barrier 66.8 kcal/mol
* CN.COC(=O)CC(=O)C=O, ΔE 23.6 kcal/mol, barrier 101.5 kcal/mol
* C=N.COC(=O)CC(=O)CO, ΔE 25.9 kcal/mol, barrier 101.9 kcal/mol

CCCC(=O)C(O)c1ccc(Cl)cc1
* CCC.O=Cc1ccc(Cl)cc1.[C-]#[O+], ΔE 18.6 kcal/mol, barrier 75.5 kcal/mol

NCO/C=C1/C=CC=[S+]1
* c1csc(C2[NH2+]CO2)c1, ΔE 18.6 kcal/mol, barrier 22.0 kcal/mol
* C1=C/C(=C2\CO2)[S+]=C1.N, ΔE 34.5 kcal/mol, barrier 91.3 kcal/mol